Isomers by computed energy, kJ/mol (electronic energies, gas phase; best shapes found; from a machine-learned potential, ±3 kJ/mol)

| isomer | energy |
|---|---|
| CC(=O)C(=N)N | 0 |
| C=C(O)C(=N)N | 36 |
| CC1(O)N=C1N | 139 |
| CC1=NC1(N)O | 156 |

---

| isomer | energy |
|---|---|
| CP1CO[C@@](C)(N)[C@H]1S | 0 |
| CC(=N)C(S)P(C)CO | 34 |
| C/C(N)=C(\S)P(C)CO | 34 |

---

| isomer | energy |
|---|---|
| C=C/C=N/C(=O)OCF | 0 |
| CC=C=NC(=O)OCF | 46 |
| C=CC1=NC1(O)OCF | 170 |
| O/C(=N\C1=CC1)OCF | 201 |

---

| isomer | energy |
|---|---|
| CCC1=N[SiH2]N=C(CO)O1 | 0 |
| C/C=C1\N[SiH2]N=C(CO)O1 | 45 |
| [C-]#[N+][SiH2]/N=C(/CC)OCO | 96 |
| CC/C=N\[SiH]=N/C(=O)CO | 106 |